Easiest calculated reactions found for C=CC/C=C\N(C)C, by partner (gas phase, no zero-point energy; relative to separate molecules; closed-shell steps only; ±0.7 kcal/mol)

| partner | products | barrier (kcal/mol) | reaction energy (kcal/mol) |
|---|---|---|---|
| acetic acid | CC(=O)OC(C)C/C=C\N(C)C | 33.5 | -19.6 |
| silane | C=CCC[CH-][N+](C)(C)[SiH3] | 43.0 | 34.3 |
| hydrogen chloride | C=CCCC(Cl)N(C)C | 3.6 | -21.5 |
| hydrazine | C=CCCC(NN)N(C)C | 51.9 | -20.2 |
| formic acid | CN(C)/C=C\CCCOC=O | 40.6 | -16.0 |